Calculated start, saddle point and product (gas phase, electronic energies; machine-learned potential, ±3 kJ/mol)

CC(C)([OH2+])CO → CC(CO)C[OH2+]

Reactant (Å):
C -1.4 0.9 -0.4
C -0.2 0.1 0.1
C -0.5 -0.7 1.3
O 0.9 1.1 0.4
C 0.4 -0.7 -1.0
O 1.8 -0.9 -0.6
H -1.8 1.5 0.4
H -1.1 1.6 -1.2
H -2.2 0.3 -0.7
H -0.8 -0.0 2.2
H -1.3 -1.4 1.2
H 0.4 -1.2 1.6
H 1.7 0.5 0.2
H 0.9 1.4 1.3
H 0.4 -0.1 -2.0
H -0.1 -1.6 -1.1
H 2.3 -1.3 -1.3

Transition state (Å), 126 kJ/mol above it:
C 0.8 -0.9 0.2
C -0.4 -0.4 -0.2
C -0.9 -0.4 -1.6
O 2.2 0.8 -0.2
C -1.2 0.5 0.8
O -0.6 0.3 2.1
H 1.1 -0.8 1.2
H 1.4 -1.5 -0.5
H -0.5 -1.6 0.3
H -0.4 -1.2 -2.2
H -0.6 0.6 -2.0
H -2.0 -0.5 -1.7
H 2.4 1.4 0.5
H 2.9 0.8 -0.8
H -2.2 0.2 0.8
H -1.1 1.5 0.4
H -1.1 0.8 2.7

Product (Å), at 21 kJ/mol:
C 1.1 -0.7 -0.0
C -0.4 -0.6 -0.2
C -0.8 -0.5 -1.6
O 1.6 0.6 0.2
C -1.0 0.5 0.7
O -0.1 0.8 1.8
H 1.4 -1.3 0.9
H 1.6 -1.1 -0.9
H -0.8 -1.6 0.2
H -0.5 -1.3 -2.2
H -0.4 0.4 -2.1
H -1.9 -0.4 -1.7
H 1.1 0.9 1.0
H 2.6 0.6 0.4
H -2.0 0.2 1.1
H -1.1 1.4 0.1
H -0.5 1.5 2.3

Changing bonds at start, saddle and product (Å; atoms numbered as listed): C1–H9 1.09, 1.52, 2.09; C2–O4 1.55, 2.90, 2.44; C1–O4 2.45, 2.18, 1.50; C2–H9 2.11, 1.20, 1.09


CCC(Cl)CN(C)CN → CC/C=C/N(C)CN.Cl (loss of hydrogen chloride)

Reactant (Å):
C -0.9 -2.9 0.6
C -0.8 -2.4 -0.8
C 0.1 -1.1 -0.9
Cl 0.7 -0.9 -2.6
C -0.6 0.1 -0.4
N 0.3 1.3 -0.3
C -0.4 2.5 -0.4
C 1.0 1.2 1.1
N 2.1 2.0 1.2
H -1.5 -2.1 1.2
H -1.5 -3.8 0.6
H 0.0 -3.1 1.1
H -1.7 -2.1 -1.3
H -0.3 -3.1 -1.4
H 1.0 -1.3 -0.3
H -1.1 -0.1 0.5
H -1.3 0.4 -1.2
H -0.8 2.6 -1.4
H -1.2 2.6 0.3
H 0.3 3.4 -0.3
H 1.3 0.2 1.2
H 0.3 1.5 1.9
H 2.8 1.9 0.4
H 1.9 3.0 1.2

Transition state (Å), 226 kJ/mol above it:
C -0.5 -2.9 0.7
C -0.7 -2.4 -0.7
C 0.0 -1.1 -0.8
Cl -0.3 -0.6 -3.3
C -0.5 0.1 -0.5
N 0.3 1.2 -0.1
C -0.3 2.5 -0.5
C 0.7 1.2 1.3
N 1.8 2.1 1.6
H -0.9 -2.3 1.4
H -1.0 -3.9 0.8
H 0.6 -3.1 0.9
H -1.8 -2.2 -0.9
H -0.3 -3.0 -1.5
H 1.1 -1.1 -1.0
H -1.5 0.1 -0.0
H -0.7 0.1 -1.7
H -0.5 2.5 -1.6
H -1.2 2.7 0.1
H 0.4 3.3 -0.3
H 1.0 0.2 1.5
H -0.1 1.4 1.9
H 2.6 2.0 1.0
H 1.5 3.0 1.6

Product (Å), at 40 kJ/mol:
C -1.0 -3.3 0.6
C -0.8 -2.3 -0.5
C -0.0 -1.1 -0.1
Cl 1.6 0.1 -2.9
C -0.6 0.1 -0.1
N -0.1 1.3 0.2
C -1.0 2.5 0.3
C 1.2 1.5 0.9
N 2.2 2.2 0.1
H -1.6 -2.8 1.4
H -1.5 -4.2 0.3
H -0.0 -3.6 1.1
H -1.8 -2.1 -1.0
H -0.2 -2.8 -1.3
H 1.0 -1.2 0.2
H -1.6 0.2 -0.5
H 0.8 -0.3 -1.9
H -1.8 2.4 -0.4
H -1.4 2.6 1.3
H -0.4 3.4 0.1
H 1.6 0.5 1.0
H 1.0 2.0 1.8
H 2.3 1.8 -0.8
H 1.9 3.2 0.0

Changing bonds at start, saddle and product (Å; atoms numbered as listed): C3–Cl4 1.80, 2.60, 3.41; C5–H17 1.09, 1.23, 2.32; Cl4–H17 2.76, 1.88, 1.30


O=C(Cl)[C@H]1[C@H]2NN1S2 → O=C(Cl)[C@@H]1N=[NH+][C@H]1[S-] (ring opening)

Reactant (Å):
O 0.5 1.7 -1.7
C -0.3 1.3 -0.9
Cl -1.5 2.4 -0.2
C -0.5 -0.1 -0.5
C 0.8 -0.9 -0.1
N 0.8 0.0 1.1
N -0.7 -0.3 1.0
S -0.2 -2.1 0.8
H -1.2 -0.6 -1.1
H 1.7 -1.1 -0.7
H 1.2 -0.5 1.9

Transition state (Å), 33 kJ/mol above it:
O 0.6 1.6 -1.6
C -0.3 1.3 -0.9
Cl -1.6 2.5 -0.4
C -0.5 -0.1 -0.4
C 0.7 -0.9 -0.1
N 0.8 -0.0 1.1
N -0.6 -0.1 1.1
S -0.0 -2.4 0.5
H -1.3 -0.5 -0.9
H 1.6 -1.0 -0.7
H 1.2 -0.4 2.0

Product (Å), at -50 kJ/mol:
O 0.5 1.5 -1.8
C -0.4 1.3 -1.1
Cl -1.7 2.4 -0.9
C -0.5 0.1 -0.2
C 0.7 -0.9 -0.1
N 0.7 -0.4 1.3
N -0.4 0.4 1.2
S 0.4 -2.6 0.2
H -1.5 -0.5 -0.4
H 1.6 -0.6 -0.6
H 1.1 -0.7 2.2

Changing bonds at start, saddle and product (Å; atoms numbered as listed): N7–S8 1.87, 2.46, 3.24